Calculated reactions, lowest barriers found (electronic energies, gas phase; reactants and products apart; closed-shell steps only)

**CS[C@@H]1NC=C[C@@]1(C)C#N**

| product | barrier (kcal/mol) | reaction energy (kcal/mol) |
|---|---|---|
| CSC1N=CC=C1C.[C-]#[NH+] | 56.2 ± 0.7 | 30.4 ± 0.7 |
| C[C@@]1(C#N)C[C@H]2CS[C@@H]1N2 | 63.2 ± 0.7 | -16.8 ± 0.7 |
| CS[C@@H]1N[C]C[C@@]1(C)C#N | 64.3 ± 0.7 | 27.3 ± 0.7 |

**C[Si](C)(Cl)CC(=O)O**

| product | barrier (kcal/mol) | reaction energy (kcal/mol) |
|---|---|---|
| C=C(O)O[Si](C)(C)Cl | 34.2 ± 0.6 | 3.1 ± 0.6 |
| C=C=O.C[Si](C)(O)Cl | 40.5 ± 0.6 | 13.3 ± 0.6 |
| C[Si](C)(Cl)C=C(O)O | 66.5 ± 0.6 | 23.0 ± 0.6 |
| C[Si](C)(C)Cl.O=C=O | 72.9 ± 0.6 | -4.8 ± 0.6 |
| C[Si](C)(Cl)C=C=O.O | 75.4 ± 0.6 | 31.0 ± 0.6 |
| C[Si](C)(CCl)O[C]O | 81.1 ± 0.6 | 60.3 ± 0.6 |

**CC1COCCO1**

| product | barrier (kcal/mol) | reaction energy (kcal/mol) |
|---|---|---|
| C=CCOCCO | 72.7 ± 0.3 | 15.9 ± 0.3 |
| C=COCC(C)O | 84.3 ± 0.3 | 7.0 ± 0.3 |
| C=C(C)OCCO | 85.9 ± 0.3 | 6.1 ± 0.3 |
| CCOC(C)C=O | 92.4 ± 2.0 | 2.1 ± 0.3 |
| CCCOCC=O | 92.6 ± 2.0 | 5.3 ± 0.3 |
| C[C@@H]1OC[C@@H](C)O1 | 98.0 ± 0.3 | -6.6 ± 0.3 |
| CCC1OCCO1 | 100.4 ± 0.3 | -2.3 ± 0.3 |

**FC#COP1COO1**

| product | barrier (kcal/mol) | reaction energy (kcal/mol) |
|---|---|---|
| C=O.O=POC#CF | 19.6 ± 2.1 | -63.6 ± 0.6 |
| O=C=C(F)P1COO1 | 32.0 ± 0.6 | -29.6 ± 0.6 |

**C#[N+][O-].C=C=CB(O)O**

| product | barrier (kcal/mol) | reaction energy (kcal/mol) |
|---|---|---|
| C=C1ON=CC1B(O)O | 12.8 ± 0.6 | -57.7 ± 0.7 |
| C=C=CB(O)O/N=C\O | 25.7 ± 0.6 | -32.0 ± 0.6 |
| C=C=CB(O)O/C=N\O | 33.2 ± 0.7 | -23.4 ± 0.6 |

**C=N/C=C(\CCl)C(C)C**

| product | barrier (kcal/mol) | reaction energy (kcal/mol) |
|---|---|---|
| C=C(/C=N\CCl)C(C)C | 35.4 ± 0.6 | 3.8 ± 0.6 |
| C/N=C\C(=C\Cl)C(C)C | 39.8 ± 0.7 | 4.1 ± 0.6 |
| C/N=C\C(=C/Cl)C(C)C | 41.3 ± 0.7 | 3.7 ± 0.6 |
| CC(C)C1(CCl)C=NC1 | 45.4 ± 0.6 | 7.0 ± 0.6 |
| C=NC(Cl)C(=C)C(C)C | 52.9 ± 2.1 | 4.6 ± 0.6 |